Calculated reactions (electronic energies, gas phase; relative to separate molecules; ±0.8 kcal/mol)

{"reactant": "C=CN(C)C.OCC1C=CCC1", "reactions_kcal_mol": [{"product": "C[C@H]([C@H]1C=C(CO)CC1)N(C)C", "barrier": 39.9, "type": "addition"}]}